Isomers, calculated energies in kJ/mol (gas phase, electronic energies; best shapes found; ±2 kJ/mol)

S=CCBr  0
BrC1CS1  2
Br[S+]1[CH-]C1  152

O=C(F)C1(F)CS1  0
O=C(F)C(=S)CF  15
O=C(S)/C(F)=C/F  52
O=C(CF)C(F)=S  54
O=C1SC1(F)CF  73
FCC1(F)OC1=S  128